Lowest calculated barriers found (gas phase, electronic energies; products apart; from a machine-learned potential)

Reactions of [N-]=[N+]=NCCN
- N#N.N=CCN: barrier 42.4 ± 2.0 kcal/mol, ΔE -51.8 ± 0.4 kcal/mol
- C=NCN.N#N: barrier 44.1 ± 2.0 kcal/mol, ΔE -45.9 ± 0.4 kcal/mol
- C=CN.[N-]=[N+]=N: barrier 45.3 ± 0.4 kcal/mol, ΔE 14.0 ± 0.4 kcal/mol
- C1C[NH2+][N-]1.N#N: barrier 48.7 ± 0.4 kcal/mol, ΔE 24.1 ± 0.4 kcal/mol
- N=N/N=C/CN: barrier 58.9 ± 0.4 kcal/mol, ΔE 10.6 ± 0.4 kcal/mol
- N=N/N=C\CN: barrier 64.5 ± 0.4 kcal/mol, ΔE 13.7 ± 0.4 kcal/mol